Computed reactions, easiest found (gas phase, electronic energies; reactants and products apart; from a machine-learned potential, ±0.04 eV)

Reactant: NCC1(F)C=C1.SC1=NCNC1
Product: NC[C@]1(F)C[C@@H]1N1CNCC1=S
Barrier: 0.82 eV
Reaction energy: -2.20 eV

Reactant: NCC1(F)C=C1.SC1=NCNC1
Product: FC1(CNC2=NCNC2)C=C1.S
Barrier: 1.33 eV
Reaction energy: -0.32 eV